Calculated relative energies of isomers, kcal/mol (electronic energies, gas phase; best shapes found; ±0.7 kcal/mol)

| isomer | energy |
|---|---|
| C[C@@H]1CC=C(Br)N(C)[C@H]1N | 0 |
| C/N=C(\Br)CCC(C)C=N | 5 |
| CN/C(Br)=C\CC(C)C=N | 16 |